Computed barriers and reaction energies (gas phase, no zero-point energy; relative to separate molecules; products apart, ions in contact; closed-shell steps only; from a machine-learned potential)

C[O:1][O:2][C@H:3](C)[C@H:4](C)N>>C[CH:3]=[O:2].C[CH:4]=[NH2+].C[O-:1]
broken O1–O2, C3–C4
reaction energy 39.4 ± 2.1 kcal/mol, Ea = 43.6 ± 2.1 kcal/mol

[BH3-][OH+]C(=O)Cc1cc[c:1]([N+:2](=O)[O-:3])cc1>>[BH3-][OH+]C(=O)Cc1cc[c:1]([O:3][N:2]=O)cc1
broken C1–N2; formed C1–O3
reaction energy 1.4 ± 1.0 kcal/mol, Ea = 64.8 ± 1.0 kcal/mol

C/[N:1]=[N:2]/S.CC(F)C(=[CH2:3])[SH:4]>>CC(F)C([CH2:3][N:1](C)[NH:2]S)=[S:4]
broken S4–H5; formed N1–C3, N2–H5
reaction energy -5.8 ± 0.7 kcal/mol, Ea = 23.4 ± 0.7 kcal/mol

C/N=[N:1]/[SH:2].C=C(C(C)F)[SH:3]>>C=C(C(C)F)[S:3]/[N:1]=N\C.[SH2:2]
broken N1–S2, S3–H4; formed N1–S3, S2–H4
reaction energy -2.3 ± 0.7 kcal/mol, Ea = 35.4 ± 0.7 kcal/mol

CC(F)[C:4](S)=[CH2:3].S/[N:2]=N/[CH3:1]>>C[C@H](F)[C@@H:4](S)[CH2:3][N:2](S)N=[CH2:1]
broken C1–H5; formed N2–C3, H5–C4
reaction energy -13.9 ± 0.7 kcal/mol, Ea = 39.6 ± 0.7 kcal/mol

CC(F)[C:4](S)=[CH2:3].S/[N:2]=N/[CH3:1]>>C[C@@H](F)[C@@:4](S)([N:2](S)N=[CH2:1])[CH3:3]
broken C1–H5; formed N2–C4, H5–C3
reaction energy -15.7 ± 0.7 kcal/mol, Ea = 41.8 ± 0.8 kcal/mol